Calculated reactions, lowest barriers found (electronic energies, gas phase; relative to separate molecules; products in contact; from a machine-learned potential, ±0.8 kcal/mol)

**CC(C)=NNO.CCN1C=CC1**
1. CCN1C[C@H]2[C@@H]1[NH+]=NC2(C)C.[OH-]; reaction energy -22 kcal/mol, Ea = 22 kcal/mol
2. CCN1C=CC1C(C)(C)NNO; reaction energy -19 kcal/mol, Ea = 45 kcal/mol  (addition)